Calculated reactions, lowest barriers found (gas phase, no zero-point energy; relative to separate molecules; closed-shell steps only)

{
  "reactant": "c1ccc(OCOCC2CC2)cc1",
  "reactions_kj_mol": [
    {
      "product": "CC/C=C\\OCOc1ccccc1",
      "reaction_energy": -23,
      "barrier": 394,
      "error": 9
    }
  ]
}
{
  "reactant": "C/C=C(\\C)OC1CC1=C=N",
  "reactions_kj_mol": [
    {
      "product": "CC(=O)C(C)C(=N)C1=CC1",
      "reaction_energy": -70,
      "barrier": 124,
      "error": 3,
      "type": "[3,3] sigmatropic shift"
    }
  ]
}
{
  "reactant": "C=P.COCc1ccco1",
  "reactions_kj_mol": [
    {
      "product": "CO/C=C1/OC=CC1PC",
      "reaction_energy": -59,
      "barrier": 104,
      "error": 3,
      "type": "addition"
    },
    {
      "product": "CO/C=C1/OC=CC1CP",
      "reaction_energy": -37,
      "barrier": 124,
      "error": 3,
      "type": "addition"
    },
    {
      "product": "C=P[C@@H]1C=C[C@@H](COC)O1",
      "reaction_energy": -20,
      "barrier": 161,
      "error": 3,
      "type": "addition"
    }
  ]
}